Computed reactions, easiest found (electronic energies, gas phase; products apart; closed-shell steps only; from a machine-learned potential)

CSC1C=CCSC1
* C1=CCSCC1.C=S, activation energy 198 ± 2 kJ/mol, reaction energy 114 ± 2 kJ/mol
* C1=CCSC=C1.CS, activation energy 224 ± 2 kJ/mol, reaction energy 77 ± 2 kJ/mol  (loss of methanethiol)
* C=C(/C=C\CS)SC, activation energy 297 ± 2 kJ/mol, reaction energy 75 ± 2 kJ/mol
* C=CCC(C=S)SC, activation energy 307 ± 2 kJ/mol, reaction energy 75 ± 2 kJ/mol
* C1C[C@@H]2CS[C@@H]2CS1, activation energy 395 ± 2 kJ/mol, reaction energy -14 ± 2 kJ/mol
* C1SC[C@@H]2C[C@H]1CS2, activation energy 400 ± 3 kJ/mol, reaction energy -77 ± 2 kJ/mol
CC1=C(CN)NOC1
* Cc1conc1CN.[H][H], activation energy 221 ± 2 kJ/mol, reaction energy -3 ± 2 kJ/mol  (loss of hydrogen)
CON(C)C1=NS1
* CN1OCNC1=S, activation energy 114 ± 2 kJ/mol, reaction energy -215 ± 2 kJ/mol
* CON(C)N=C=S, activation energy 144 ± 9 kJ/mol, reaction energy -60 ± 2 kJ/mol
* C/N=C1\NS1.C=O, activation energy 165 ± 9 kJ/mol, reaction energy -79 ± 2 kJ/mol  (loss of formaldehyde)
CCC1/C(=C(\C)O)N1N
* CCC1N=C1C(C)=O.N, activation energy 106 ± 3 kJ/mol, reaction energy -75 ± 3 kJ/mol  (loss of ammonia)
* C=C(O)/C(CCC)=N\N, activation energy 189 ± 9 kJ/mol, reaction energy -125 ± 3 kJ/mol
* CCC(/C=C(/C)O)N=N, activation energy 193 ± 9 kJ/mol, reaction energy -111 ± 3 kJ/mol